Loss of hydrogen fluoride: 6 computed examples (gas phase, electronic energies; products apart; closed-shell steps only; from a machine-learned potential, ±2 kJ/mol)

barrier, reaction energy in kJ/mol
CC(=S)C(C)C(F)F → CC(=S)/C(C)=C/F.F: 272, 68
CC[C@@](O)(SC)[C@@H](C)F → C=CC(O)(CC)SC.F: 252, 66
C=C(S)CC(C)F → C=CCC(=C)S.F: 259, 71
CC[C@@](C)(F)[C@@](C)(N)F → C=C(N)C(C)(F)CC.F: 190, 74
CC[C@@H](F)[C@](C)(N)F → CCC(F)C(C)=N.F: 176, 67
C=C1CCC1(F)Cl → C=C1CC=C1Cl.F: 277, 65